Calculated barriers (gas phase, electronic energies; machine-learned potential, ±3 kJ/mol)

product, barrier (kJ/mol)

# C=NC(N)OCCSC
C/N=C/N.CSCC=O	151
C=NC=N.CSCCO	212
C=N.CSCCOC=N	260
C=O.CSCC/N=C/N	367  (loss of formaldehyde)

* * *

# CCC[C@@](O)(F)[C@H](O)Cl
CCCC(O)(F)C=O.Cl	177  (loss of hydrogen chloride)
CCCC(=O)C(O)Cl.F	207  (loss of hydrogen fluoride)
CCC[C@](O)(Cl)[C@@H](O)F	217
CCC/C(O)=C(/O)Cl.F	246  (loss of hydrogen fluoride)
CCCC(O)C(=O)F.Cl	259  (loss of hydrogen chloride)
CCC/C(F)=C(\O)Cl.O	360  (loss of water)
CCC.O=C(F)C(O)Cl	382

* * *

# C=C=C(C)CC1=CO1
C=C1[C@]2(C)C[C@]12C=O	9